Calculated relative energies of isomers, kcal/mol (gas phase, electronic energies; best shapes found; ±0.6 kcal/mol)

isomer,energy
CC(Cl)C#C/C(N)=[NH+]/[S-],0
CC(Cl)C#C/C(N)=[NH+]\[S-],11
C[C@@H](Cl)C#C[C@@]1(N)NS1,17
CC(Cl)C#C[C-](N)[S+]=N,18
CC(Cl)C#CC(=N)[NH2+][S-],27